Easiest reactions found, calculated (gas phase, no zero-point energy; reactants and products apart; closed-shell steps only)

Start: CC1=NC(O)C1
→ C=C(C)/N=C/O: barrier 105 ± 2 kJ/mol   energy change -51 ± 2 kJ/mol
→ CC(=N)CC=O: barrier 222 ± 2 kJ/mol   energy change -56 ± 2 kJ/mol
→ C=CO.CC#N: barrier 273 ± 2 kJ/mol   energy change -2 ± 2 kJ/mol
→ C=C1CC(O)N1: barrier 317 ± 2 kJ/mol   energy change 11 ± 2 kJ/mol
Start: C/C=C(\C)CC(C)(O)C1C=C1
→ C=C1C[C@@](C)(O)[C@@H]2C[C@@H]2[C@@H]1C: barrier 138 ± 2 kJ/mol   energy change -196 ± 2 kJ/mol
Start: CC(C)C1(C=S)CNCO1
→ CC(C)C1(CNC=O)CS1: barrier 158 ± 3 kJ/mol   energy change -91 ± 3 kJ/mol
→ CC(C)/C(=C/S)CNC=O: barrier 159 ± 3 kJ/mol   energy change -70 ± 3 kJ/mol
→ C=NCC(O)(C=S)C(C)C: barrier 212 ± 3 kJ/mol   energy change 29 ± 3 kJ/mol
Start: CO/C=[B-](\N)C#[O+]
→ C=O.NB1C=C1O: barrier 304 ± 2 kJ/mol   energy change 60 ± 2 kJ/mol
→ COC[B-](=N)C#[O+]: barrier 336 ± 9 kJ/mol   energy change 44 ± 2 kJ/mol
Start: CCC(=CS)CC
→ CCC(C=S)CC: barrier 200 ± 2 kJ/mol   energy change 6 ± 2 kJ/mol
→ CC[C@@H]1[C@@H](C)[C@H]1S: barrier 325 ± 9 kJ/mol   energy change 31 ± 2 kJ/mol
Start: O=[N+]([O-])/C=C/C1CC1.P
→ C(=C\N1O[PH3]O1)/C1CC1: barrier 136 ± 3 kJ/mol   energy change 0 ± 3 kJ/mol
→ ON(/C=C/C1CC1)OP: barrier 165 ± 9 kJ/mol   energy change -29 ± 3 kJ/mol
Start: CC(=N)C(O)C(C)=S
→ C=C([S-])C(O)C(C)=[NH2+]: barrier 118 ± 2 kJ/mol   energy change 77 ± 2 kJ/mol
→ CC(=S)/C(O)=C(/C)N: barrier 216 ± 2 kJ/mol   energy change -24 ± 2 kJ/mol
→ C=C1SN[C@@H](C)[C@H]1O: barrier 325 ± 3 kJ/mol   energy change 22 ± 2 kJ/mol
→ CC(=N)C=O.CC=S: barrier 399 ± 2 kJ/mol   energy change 89 ± 2 kJ/mol
→ CC(=S)C=O.CC=N: barrier 417 ± 2 kJ/mol   energy change 89 ± 2 kJ/mol
Start: F.O=[N+]([O-])/C=C\C1CC1
→ F/C=C\C1CC1.O=NO: barrier 240 ± 3 kJ/mol   energy change 21 ± 3 kJ/mol
→ O=[N+]([O-])C(F)CC1CC1: barrier 251 ± 3 kJ/mol   energy change -55 ± 3 kJ/mol
Start: C/C(Cl)=C/[SiH3].FCC(F)F
→ C/C(Cl)=C/[SiH2]F.CC(F)F: barrier 291 ± 3 kJ/mol   energy change -243 ± 3 kJ/mol
→ C/C(Cl)=C/[SiH2]F.FCCF: barrier 292 ± 3 kJ/mol   energy change -189 ± 3 kJ/mol
→ C[C@@](F)(Cl)[C@H]([SiH3])CC(F)F: barrier 338 ± 3 kJ/mol   energy change -109 ± 3 kJ/mol
→ C/C(Cl)=C/[SiH2]C(F)(F)CF.[H][H]: barrier 345 ± 3 kJ/mol   energy change 44 ± 3 kJ/mol
→ C[C@@](Cl)(CC(F)F)[C@H](F)[SiH3]: barrier 347 ± 3 kJ/mol   energy change -82 ± 3 kJ/mol
→ C[C@@H](Cl)[C@H]([SiH3])C(F)(F)CF: barrier 392 ± 3 kJ/mol   energy change -93 ± 3 kJ/mol
Start: COC/C=C/[N+](=O)[O-].FB(F)F
→ COC/C=C/F.O=NOB(F)F: barrier 235 ± 4 kJ/mol   energy change 68 ± 4 kJ/mol
→ COCC=C=[N+](O)O[B-](F)(F)F: barrier 262 ± 4 kJ/mol   energy change 84 ± 4 kJ/mol
Start: C#CCC(Cl)(C#N)C1=NCC1
→ C#CCC(Cl)(C#N)C(=C)N=C: barrier 155 ± 3 kJ/mol   energy change -11 ± 3 kJ/mol
→ C=C=CN=C=C(Cl)C1=NCC1: barrier 219 ± 3 kJ/mol   energy change 107 ± 3 kJ/mol
→ ClC1(C2=NCC2)C=C=CN=C1: barrier 391 ± 3 kJ/mol   energy change 122 ± 3 kJ/mol
Start: O=[N+]([O-])/C=C\CCO
→ [O-]/[N+](O)=C/C=C\CO: barrier 168 ± 2 kJ/mol   energy change 35 ± 2 kJ/mol
→ O=NO/C=C\CCO: barrier 241 ± 2 kJ/mol   energy change -2 ± 2 kJ/mol
→ [O-][N+](O)=C=CCCO: barrier 271 ± 2 kJ/mol   energy change 171 ± 2 kJ/mol